Lowest calculated barriers found (gas phase, electronic energies; reactants and products apart; machine-learned potential, ±3 kJ/mol)

Reactant: C=CCOC(P)=C=C(O)F
Product: C=CC/C(C(=O)P)=C(/O)F
Barrier: 108 kJ/mol
Reaction energy: -205 kJ/mol

Reactant: C=CCOC(P)=C=C(O)F
Product: C=CCO/C(P)=C/C(=O)F
Barrier: 141 kJ/mol
Reaction energy: -170 kJ/mol

Reactant: C=CCOC(P)=C=C(O)F
Product: C=CCOC(P)=C=C=O.F
Barrier: 164 kJ/mol
Reaction energy: -22 kJ/mol

Reactant: C=CCOC(P)=C=C(O)F
Product: C=CCOC(=P)/C=C(\O)F
Barrier: 168 kJ/mol
Reaction energy: -116 kJ/mol

Reactant: C=CCOC(P)=C=C(O)F
Product: C=CC=O.OC(F)C#CP
Barrier: 200 kJ/mol
Reaction energy: 0 kJ/mol

Reactant: OC/C=C/CF.PCC(P)=S
Product: OCC(CCF)SC(=P)CP
Barrier: 92 kJ/mol
Reaction energy: -102 kJ/mol

Reactant: OC/C=C/CF.PCC(P)=S
Product: OC[C@H](/C=C/F)S[C@H](P)CP
Barrier: 106 kJ/mol
Reaction energy: -67 kJ/mol

Reactant: OC/C=C/CF.PCC(P)=S
Product: O/C=C/[C@H](CF)[C@@](P)(S)CP
Barrier: 113 kJ/mol
Reaction energy: -75 kJ/mol

Reactant: OC/C=C/CF.PCC(P)=S
Product: OCC(CCF)S/C(P)=C\P
Barrier: 117 kJ/mol
Reaction energy: -96 kJ/mol

Reactant: OC/C=C/CF.PCC(P)=S
Product: OC[C@H](/C=C/F)[C@@](P)(S)CP
Barrier: 123 kJ/mol
Reaction energy: -58 kJ/mol

Reactant: CCC([SiH3])=S.O/N=C(/O)C=S
Product: C/C=C(\[SiH3])SC(S)/C(O)=N\O
Barrier: 37 kJ/mol
Reaction energy: -92 kJ/mol

Reactant: CCC([SiH3])=S.O/N=C(/O)C=S
Product: CCC([SiH3])(S)O/C(C=S)=N/O
Barrier: 139 kJ/mol
Reaction energy: -53 kJ/mol

Reactant: CCC([SiH3])=S.O/N=C(/O)C=S
Product: C/C=C(/[SiH3])SN(O)C(O)C=S
Barrier: 145 kJ/mol
Reaction energy: -19 kJ/mol

Reactant: CCC([SiH3])=S.O/N=C(/O)C=S
Product: CC[C@]([SiH3])(S)[C@](O)(C=S)N=O
Barrier: 157 kJ/mol
Reaction energy: -12 kJ/mol

Reactant: CCC([SiH3])=S.O/N=C(/O)C=S
Product: CCC(=S)[SiH2]N(O)/C(O)=C/S
Barrier: 173 kJ/mol
Reaction energy: -148 kJ/mol

Reactant: CCC([SiH3])=S.O/N=C(/O)C=S
Product: CCC=S.O/N=C(\C=S)O[SiH3]
Barrier: 199 kJ/mol
Reaction energy: -94 kJ/mol